Easiest reactions found, calculated (electronic energies, gas phase; relative to separate molecules; products apart, ions in contact; closed-shell steps only; machine-learned potential)

Reactant: CO[C@H](SN)[C@@](C)(C=O)CF
Product: CO[C@@H]1SN[C@H](O)[C@@]1(C)CF
Barrier: 149 ± 3 kJ/mol
Reaction energy: -34 ± 3 kJ/mol

Reactant: CO[C@H](SN)[C@@](C)(C=O)CF
Product: COC(=S)C(C)(C=O)CF.N
Barrier: 230 ± 3 kJ/mol
Reaction energy: -28 ± 3 kJ/mol

Reactant: CO[C@H](SN)[C@@](C)(C=O)CF
Product: C=O.CO/C(SN)=C(/C)CF
Barrier: 295 ± 3 kJ/mol
Reaction energy: 118 ± 3 kJ/mol

Reactant: CO[C@H](SN)[C@@](C)(C=O)CF
Product: C=C(CF)C(OC)SN.C=O
Barrier: 324 ± 3 kJ/mol
Reaction energy: 126 ± 3 kJ/mol

Reactant: CO[C@H](SN)[C@@](C)(C=O)CF
Product: C=O.COC(SN)/C(C)=C\F
Barrier: 329 ± 3 kJ/mol
Reaction energy: 124 ± 3 kJ/mol

* * *

Reactant: C=C1SSC23OP12=C3F
Product: C=C([S-])P1=[O+]C(=S)C=1F
Barrier: 88 ± 9 kJ/mol
Reaction energy: 72 ± 9 kJ/mol

Reactant: C=C1SSC23OP12=C3F
Product: C=C1P=C(F)C(=O)SS1
Barrier: 113 ± 3 kJ/mol
Reaction energy: -129 ± 3 kJ/mol

Reactant: C=C1SSC23OP12=C3F
Product: C=C1S[S+]=C=C(F)P1[O-]
Barrier: 121 ± 3 kJ/mol
Reaction energy: -27 ± 3 kJ/mol

* * *

Reactant: C#N.SC1CO1
Product: N#CC(S)CO
Barrier: 165 ± 2 kJ/mol
Reaction energy: -169 ± 2 kJ/mol

Reactant: C#N.SC1CO1
Product: N=CSC1CO1
Barrier: 217 ± 2 kJ/mol
Reaction energy: -46 ± 2 kJ/mol

Reactant: C#N.SC1CO1
Product: S/C=N\C1CO1
Barrier: 337 ± 2 kJ/mol
Reaction energy: -45 ± 2 kJ/mol

Reactant: C#N.SC1CO1
Product: N=C[C@H]1O[C@@H]1S
Barrier: 401 ± 2 kJ/mol
Reaction energy: -49 ± 2 kJ/mol

* * *

Reactant: C=CCC1CO1.F
Product: C[C@H](F)C[C@@H]1CO1
Barrier: 177 ± 2 kJ/mol
Reaction energy: -74 ± 2 kJ/mol

Reactant: C=CCC1CO1.F
Product: C[C@H](F)C[C@H]1CO1
Barrier: 179 ± 2 kJ/mol
Reaction energy: -71 ± 2 kJ/mol

Reactant: C=CCC1CO1.F
Product: FCCCC1CO1
Barrier: 205 ± 2 kJ/mol
Reaction energy: -57 ± 2 kJ/mol

Reactant: C=CCC1CO1.F
Product: C=CCCOCF
Barrier: 287 ± 2 kJ/mol
Reaction energy: -86 ± 2 kJ/mol

* * *

Reactant: CN(C)C1CO1
Product: C[N+](C)=CC[O-]
Barrier: 113 ± 2 kJ/mol
Reaction energy: 97 ± 2 kJ/mol

Reactant: CN(C)C1CO1
Product: CN(C)CC=O
Barrier: 147 ± 2 kJ/mol
Reaction energy: -75 ± 2 kJ/mol

Reactant: CN(C)C1CO1
Product: CN(C)/C=C/O
Barrier: 232 ± 2 kJ/mol
Reaction energy: -44 ± 2 kJ/mol

Reactant: CN(C)C1CO1
Product: CC(=O)N(C)C
Barrier: 258 ± 9 kJ/mol
Reaction energy: -180 ± 2 kJ/mol

Reactant: CN(C)C1CO1
Product: C[NH+](C)C1[CH-]O1
Barrier: 285 ± 2 kJ/mol
Reaction energy: 263 ± 2 kJ/mol

* * *

Reactant: CN(C)C1CO1.O=[O+][O-]
Product: C=[N+](C)C1CO1.[O-]OO
Barrier: 54 ± 9 kJ/mol
Reaction energy: 36 ± 9 kJ/mol

Reactant: CN(C)C1CO1.O=[O+][O-]
Product: C[N+](C)=C1CO1.[O-]OO
Barrier: 64 ± 9 kJ/mol
Reaction energy: 52 ± 9 kJ/mol

Reactant: CN(C)C1CO1.O=[O+][O-]
Product: CN(C)[C@H]1O[C@H]1OOO
Barrier: 119 ± 9 kJ/mol
Reaction energy: -203 ± 3 kJ/mol

* * *

Reactant: C[Si](C)(C)C1CO1.NO
Product: C[Si](C)(C)C(O)C[NH2+][O-]
Barrier: 188 ± 3 kJ/mol
Reaction energy: -75 ± 3 kJ/mol

Reactant: C[Si](C)(C)C1CO1.NO
Product: C1CO1.C[Si](C)(C)ON
Barrier: 196 ± 3 kJ/mol
Reaction energy: -102 ± 3 kJ/mol

Reactant: C[Si](C)(C)C1CO1.NO
Product: C.C[Si](C)(ON)C1CO1
Barrier: 205 ± 3 kJ/mol
Reaction energy: -103 ± 3 kJ/mol

Reactant: C[Si](C)(C)C1CO1.NO
Product: C1CO1.C[Si](C)(C)NO
Barrier: 214 ± 3 kJ/mol
Reaction energy: -47 ± 3 kJ/mol

Reactant: C[Si](C)(C)C1CO1.NO
Product: C[Si](C)(C)COCON
Barrier: 303 ± 3 kJ/mol
Reaction energy: -100 ± 3 kJ/mol

* * *

Reactant: CBC.FC1CO1
Product: CB(C)OC(C)F
Barrier: 120 ± 2 kJ/mol
Reaction energy: -355 ± 2 kJ/mol

Reactant: CBC.FC1CO1
Product: CB(C)[C@H]1O[C@H]1F.[H][H]
Barrier: 128 ± 2 kJ/mol
Reaction energy: -4 ± 2 kJ/mol

Reactant: CBC.FC1CO1
Product: C.CB[C@H]1O[C@H]1F
Barrier: 148 ± 2 kJ/mol
Reaction energy: -19 ± 2 kJ/mol

Reactant: CBC.FC1CO1
Product: CBOCC(C)F
Barrier: 172 ± 2 kJ/mol
Reaction energy: -285 ± 2 kJ/mol

Reactant: CBC.FC1CO1
Product: CBF.CC1CO1
Barrier: 211 ± 2 kJ/mol
Reaction energy: -177 ± 2 kJ/mol

* * *

Reactant: CC(=O)OC1CO1.CNC
Product: CC(=O)N(C)C.OC1CO1
Barrier: 90 ± 3 kJ/mol
Reaction energy: -23 ± 3 kJ/mol

Reactant: CC(=O)OC1CO1.CNC
Product: CN(C)[C@](C)(O)O[C@@H]1CO1
Barrier: 145 ± 3 kJ/mol
Reaction energy: -11 ± 3 kJ/mol

Reactant: CC(=O)OC1CO1.CNC
Product: CC(=O)OC(CO)N(C)C
Barrier: 175 ± 3 kJ/mol
Reaction energy: -155 ± 3 kJ/mol

Reactant: CC(=O)OC1CO1.CNC
Product: CNCC(C)=O.OC1CO1
Barrier: 304 ± 3 kJ/mol
Reaction energy: 31 ± 3 kJ/mol

* * *

Reactant: C[C@@H]1[C@@H](Br)C[C@H]1N
Product: C=CC(C)C=[NH2+].[Br-]
Barrier: 211 ± 2 kJ/mol
Reaction energy: 30 ± 2 kJ/mol

Reactant: C[C@@H]1[C@@H](Br)C[C@H]1N
Product: Br.C[C@@H]1C=C[C@H]1N
Barrier: 242 ± 2 kJ/mol
Reaction energy: 118 ± 2 kJ/mol

Reactant: C[C@@H]1[C@@H](Br)C[C@H]1N
Product: C[C@@H](C=N)[C@H](C)Br
Barrier: 255 ± 9 kJ/mol
Reaction energy: -27 ± 2 kJ/mol

Reactant: C[C@@H]1[C@@H](Br)C[C@H]1N
Product: CC1=CCC1Br.N
Barrier: 296 ± 2 kJ/mol
Reaction energy: 77 ± 2 kJ/mol

Reactant: C[C@@H]1[C@@H](Br)C[C@H]1N
Product: CCC(Br)CC=N
Barrier: 372 ± 2 kJ/mol
Reaction energy: -21 ± 2 kJ/mol

* * *

Reactant: CCB(C=O)C(C)O
Product: CC[BH-](C=[OH+])CC=O
Barrier: 93 ± 2 kJ/mol
Reaction energy: 29 ± 2 kJ/mol

Reactant: CCB(C=O)C(C)O
Product: CC[BH-](C=O)CC=[OH+]
Barrier: 104 ± 2 kJ/mol
Reaction energy: 34 ± 2 kJ/mol

Reactant: CCB(C=O)C(C)O
Product: CC[C@H]1OB1[C@H](C)O
Barrier: 200 ± 2 kJ/mol
Reaction energy: -62 ± 2 kJ/mol

Reactant: CCB(C=O)C(C)O
Product: CCB1O[C@H]1[C@@H](C)O
Barrier: 200 ± 2 kJ/mol
Reaction energy: -92 ± 2 kJ/mol

Reactant: CCB(C=O)C(C)O
Product: CC[B-]1(C=[OH+])CC1O
Barrier: 245 ± 2 kJ/mol
Reaction energy: 67 ± 2 kJ/mol

* * *

Reactant: CN1NCC(S)N(O)N1
Product: CN1NCC([S-])[NH+](O)N1
Barrier: 147 ± 3 kJ/mol
Reaction energy: 93 ± 3 kJ/mol

Reactant: CN1NCC(S)N(O)N1
Product: CN1N=NC(S)CN1.O
Barrier: 166 ± 3 kJ/mol
Reaction energy: -123 ± 3 kJ/mol

Reactant: CN1NCC(S)N(O)N1
Product: CN1NCC(S)=NN1.O
Barrier: 172 ± 3 kJ/mol
Reaction energy: -124 ± 3 kJ/mol

Reactant: CN1NCC(S)N(O)N1
Product: CN(N)NCC(S)N=O
Barrier: 198 ± 3 kJ/mol
Reaction energy: 31 ± 3 kJ/mol

Reactant: CN1NCC(S)N(O)N1
Product: CN1NCC(O)N(S)N1
Barrier: 207 ± 3 kJ/mol
Reaction energy: -94 ± 3 kJ/mol

Reactant: CN1NCC(S)N(O)N1
Product: CN1NCC(S)N=[NH+]1.[OH-]
Barrier: 238 ± 9 kJ/mol
Reaction energy: 220 ± 9 kJ/mol